Isomers, calculated energies in kcal/mol (electronic energies, gas phase; best shapes found; ±0.5 kcal/mol)

isomer,energy
CCC(=O)/C(O)=C(/N)P,0
CC/C(O)=C(\O)C(N)=P,10
CC/C([O-])=C(/O)C([NH3+])=P,32

isomer,energy
B[C@@H](C)B1COBSC[C@@H]1C,0
BSC[C@@H](C=O)B(C)[C@@H](B)C,32
BSC[C@H](C)B(C=O)[C@@H](B)C,44
BC(C)B(C=O)C(C)C1[BH2-][SH+]1,60

isomer,energy
CC(=O)C(F)Cl,0
OC/C=C(\F)Cl,17
F[C@H]1OC[C@H]1Cl,18
FCO/C=C/Cl,20
F[C@@H]1CO[C@H]1Cl,23
F[C@H](Cl)[C@@H]1CO1,26

isomer,energy
CN1C[C@]2(F)C[C@@]1(C)CC2=N,0
C=C(N)C1(F)C=C(C)N(C)C1,6
C[C@H]1[C@@H]2CC(=N)[C@]2(F)CN1C,16

isomer,energy
CC(F)(Cl)Cl,0
FC(Cl)CCl,2
FCC(Cl)Cl,6

isomer,energy
O=CC/C(F)=N\CBr,0
CC(F)(C=O)/N=C/Br,1
O[C@H]1C[C@@]1(F)/N=C/Br,21